Computed reactions, easiest found (gas phase, electronic energies; reactants and products apart; closed-shell steps only)

N=C1OCC1Br.OC1=COO1

| product | barrier (kJ/mol) | reaction energy (kJ/mol) |
|---|---|---|
| N#CC(Br)CO.O=C1COO1 | 89 ± 4 | -194 ± 3 |

C/C=C(/C#COC)SCOC

| product | barrier (kJ/mol) | reaction energy (kJ/mol) |
|---|---|---|
| CCC(=C=C1CO1)SCOC | 303 ± 3 | 22 ± 3 |
| CCC1=C=C(OC)COCS1 | 320 ± 3 | -93 ± 3 |

C=C1NOC(Cl)=C1C

| product | barrier (kJ/mol) | reaction energy (kJ/mol) |
|---|---|---|
| C/C(C(=O)Cl)=C1\CN1 | 107 ± 9 | -81 ± 2 |